Calculated reaction path (gas phase, no zero-point energy; ±0.6 kcal/mol)

C=C(C)C1CS1.C[S-] → C=C(C)C([S-])CSC

Start (Å)
C 0.52 -1.45 -0.93
S 0.54 -1.08 -2.74
C 0.97 -0.09 -1.27
C 0.14 1.08 -0.86
C 0.58 1.67 0.45
C -0.90 1.52 -1.57
H 1.25 -2.16 -0.58
H -0.47 -1.55 -0.51
H 2.04 0.07 -1.17
H 1.57 2.11 0.35
H 0.65 0.89 1.21
H -0.11 2.45 0.76
H -1.18 1.05 -2.50
H -1.50 2.34 -1.20
C -1.00 -1.24 2.21
S 0.80 -1.41 2.41
H -1.27 -0.34 1.64
H -1.43 -2.09 1.67
H -1.51 -1.18 3.17

Saddle point (Å), 6.9 kcal/mol above the start
C 0.57 -1.50 -0.62
S 0.78 -1.19 -2.76
C 0.98 -0.23 -1.22
C 0.11 0.97 -1.00
C 0.38 1.71 0.28
C -0.83 1.36 -1.87
H 1.29 -2.28 -0.47
H -0.48 -1.72 -0.51
H 2.02 0.01 -1.03
H 1.37 2.17 0.24
H 0.40 1.02 1.12
H -0.36 2.49 0.45
H -0.98 0.82 -2.79
H -1.45 2.23 -1.66
C -0.94 -1.03 2.50
S 0.74 -1.44 1.95
H -1.14 0.05 2.43
H -1.69 -1.55 1.91
H -1.07 -1.32 3.55

Product (Å), -15.4 kcal/mol from the start
C 0.58 -1.59 -0.24
S 1.08 -0.82 -2.78
C 1.01 -0.34 -1.02
C 0.12 0.85 -0.71
C 0.64 1.81 0.33
C -1.05 1.05 -1.31
H 1.28 -2.39 -0.47
H -0.41 -1.90 -0.57
H 2.02 -0.08 -0.68
H 1.59 2.23 -0.02
H 0.85 1.29 1.27
H -0.05 2.63 0.50
H -1.37 0.39 -2.11
H -1.68 1.90 -1.05
C -1.11 -0.83 1.89
S 0.54 -1.51 1.60
H -1.19 0.19 1.54
H -1.85 -1.44 1.38
H -1.28 -0.87 2.96

Bond lengths, start to saddle to product (Å; atoms in order): C1–S2 1.84, 2.17, 2.70; C1–S16 3.36, 2.58, 1.84


C/C(O)=C/OC(N)=O → CC1=COC(N)(O)O1

Start (Å)
C 0.14 -0.67 2.56
C -0.19 -0.33 1.15
O -1.36 0.33 1.01
C 0.63 -0.68 0.15
O 0.40 -0.54 -1.23
C -0.00 0.62 -1.75
N 0.10 0.59 -3.10
O -0.40 1.58 -1.12
H 0.23 0.24 3.15
H -0.67 -1.26 2.98
H 1.07 -1.23 2.63
H -1.28 0.90 0.23
H 1.55 -1.20 0.34
H -0.35 1.33 -3.61
H 0.31 -0.27 -3.56

Saddle point (Å), 36.9 kcal/mol above the start
C -0.08 -0.80 2.34
C 0.01 -0.41 0.90
O -1.00 0.18 0.32
C 1.11 -0.65 0.15
O 0.94 -0.37 -1.23
C 0.08 0.58 -1.48
N -0.56 0.47 -2.63
O 0.16 1.81 -0.97
H -0.27 0.09 2.95
H -0.92 -1.48 2.47
H 0.83 -1.28 2.68
H -0.30 1.67 -0.10
H 2.03 -1.16 0.38
H -1.19 1.20 -2.90
H -0.66 -0.44 -3.05

Product (Å), +15.5 kcal/mol from the start
C -0.31 -0.95 2.11
C 0.16 -0.50 0.78
O -0.73 0.22 0.00
C 1.29 -0.66 0.11
O 1.21 -0.08 -1.14
C -0.00 0.65 -1.17
N -0.66 0.41 -2.38
O 0.21 2.01 -1.09
H -0.59 -0.10 2.73
H -1.19 -1.59 2.01
H 0.48 -1.50 2.61
H 0.50 2.21 -0.19
H 2.21 -1.17 0.36
H -1.47 1.01 -2.47
H -0.93 -0.55 -2.45

Bond lengths, start to saddle to product (Å; atoms in order): O3–H12 0.97, 1.70, 2.34; O3–C6 3.10, 2.14, 1.44; O8–H12 1.75, 0.99, 0.96